Computed activation energies (gas phase, electronic energies; ±0.7 kcal/mol)

CC(Cl)(C#CN)CC(O)O
1. CC(=C=C(N)Cl)CC(O)O; barrier 26.6 kcal/mol
2. C[C@@]1(Cl)C[C@@H](O)O[C@@H]1[C]N; barrier 46.9 kcal/mol
3. CC(Cl)(C=C=N)CC(O)O; barrier 75.8 kcal/mol